Computed reactions, easiest found (electronic energies, gas phase; reactants and products apart; closed-shell steps only)

product, barrier, reaction energy (kcal/mol)

C/C=C\C=O.CCO
C/C=C\C(O)OCC	35 ± 1	-11 ± 1
CCOC(C)CC=O	42 ± 1	-16 ± 1
C[C@@H](/C=C\O)[C@H](C)O	55 ± 1	-15 ± 1

---

C=C(C)CC.CCO
CCOCC(C)CC	60 ± 1	-14 ± 1
CCCC(C)(O)CC	86 ± 1	-25 ± 1
CCC(C)(C)CCO	89 ± 1	-21 ± 1
CCC(C)CCCO	96 ± 1	-20 ± 1

---

C/C=C\C(C)(C)C.CCO
CCOC(C)CC(C)(C)C	52 ± 1	-20 ± 1
CC/C(C)=C/C(C)(C)C.O	99 ± 1	-14 ± 1

---

C=CC(=C)C.CCO
CC(C)=CCC(C)O	50 ± 2	-25 ± 1
C=C(C)C(C)OCC	52 ± 1	-16 ± 1
C/C=C(/C)COCC	55 ± 1	-12 ± 1
C=C(C)CCOCC	57 ± 1	-11 ± 1
C=CC(C)COCC	59 ± 1	-11 ± 1
C/C=C(/C)CCCO	60 ± 2	-20 ± 1
C/C=C(\C)COCC	72 ± 1	-14 ± 1
C=CC(C)(CC)CO	77 ± 2	-19 ± 1
C=C(C)C(CC)CO	78 ± 1	-21 ± 1
C=C(C)C(O)CCC	88 ± 1	-22 ± 1

---

C=C(C)CF.CCO
CCOC(C)(C)CF	50 ± 1	-18 ± 1
CCOCC(C)CF	56 ± 1	-16 ± 1
C=C(C)COCC.F	57 ± 1	-4 ± 1
CCC(C)(CO)CF	84 ± 1	-24 ± 1
CC(O)C(C)(C)CF	86 ± 1	-27 ± 1
CCCC(C)(O)CF	87 ± 1	-28 ± 1
C[C@H](CF)C[C@@H](C)O	88 ± 1	-26 ± 1

---

C=C(C)CC(C)=O.CCO
C=C(C)CC(C)(O)OCC	35 ± 1	-12 ± 1
CCOCC(C)CC(C)=O	58 ± 1	-15 ± 1
CCCC(C)(O)CC(C)=O	88 ± 1	-27 ± 1
CC(=O)C[C@H](C)C[C@@H](C)O	92 ± 1	-26 ± 1

---

C/C=C/C.CCO
CCOC(C)CC	54 ± 1	-17 ± 1
CCC(C)CCO	95 ± 1	-21 ± 1

---

C=C(C)C(C)=O.CCO
C=C(C)C(C)(O)OCC	35 ± 1	-8 ± 1
CCOC(C)(C)C(C)=O	53 ± 1	-16 ± 1
C/C(O)=C(\C)CC(C)O	55 ± 1	-16 ± 1
C/C(O)=C(\C)CCCO	55 ± 1	-10 ± 1
C.C=C(C)C(=O)OCC	68 ± 1	-14 ± 1